Lowest calculated barriers found (gas phase, electronic energies; products apart; ±0.7 kcal/mol)

product, barrier, reaction energy (kcal/mol)

C#CC[C@@]1(Br)C[C@@H]1SCS
C#CC[C@@]1(Br)C[C@@H]1S.C=S	45.1	26.6
C=C=C.SCSC1C=C1Br	73.9	50.7
C#CCC1(Br)C=C1.SCS	83.7	44.9